[1,2] shift of a group, calculated (gas phase, electronic energies; closed-shell steps only; from a machine-learned potential)

reaction energy, barrier in kcal/mol
CB(CCl)C(=O)C(C)N → CC(N)[B-](C)(C#[O+])CCl: -4.7 ± 0.6, 18.4 ± 0.6
CP1ONC1(C)C#N → CP1[NH+]([O-])C1(C)C#N: +25.9 ± 0.6, 44.0 ± 2.1
CC(C=O)C1(C)SCS1 → C[C-](C(C)C=O)[S+]1CS1: +32.2 ± 0.6, 47.4 ± 2.1
CNC#COC(C)(C)C → C[NH+]=C=C([O-])C(C)(C)C: -17.2 ± 0.6, 60.3 ± 2.1
CC(F)PC(=O)O → CC=[PH](F)C(=O)O: +5.7 ± 0.5, 56.8 ± 0.5
C=COSCC → C=CO[S+]([CH2-])C: +31.9 ± 0.4, 73.7 ± 0.4